Isomers by computed energy, kcal/mol (electronic energies, gas phase; best shapes found; from a machine-learned potential, ±0.5 kcal/mol)

[C-]#[N+]C[C@H]1C[C@@H]1Br  0.0
Br[C@H]1C[C@@]12C=NC2  9.9
C=N/C=C1\CC1Br  13.4
C=N/C=C1/CC1Br  13.9
CC(Br)C1=CN=C1  30.4
BrCCC1=CN=C1  32.4